Loss of hydrogen chloride, calculated (gas phase, no zero-point energy; reactants and products apart; closed-shell steps only; from a machine-learned potential)

(reaction energy, barrier; kcal/mol)
C/C(CCl)=C1/CC1=O → C=C(C)C1=CC1=O.Cl: +9 ± 1, 50 ± 1
CC1(Cl)CNO1.COCC(O)O → CC(=O)CN.COCC(=O)O.Cl: -59 ± 1, 55 ± 2
CC=C=CC(Cl)CCC → CC=C=C/C=C/CC.Cl: +15 ± 1, 50 ± 1
C[C@H](C1=COC1)[C@@](C)(O)Cl → CC(=O)C(C)C1=COC1.Cl: +11 ± 1, 35 ± 1
CC=C=NC(=O)Cl → CC#CN=C=O.Cl: +14 ± 1, 41 ± 1
CCC(C)(Cl)C(=C=S)C#N → C=C(CC)C(=C=S)C#N.Cl: +16 ± 1, 45 ± 1
NC(=O)C1=NCCC1Cl → Cl.NC(=O)C1=NCC=C1: +12 ± 1, 56 ± 1
ClP1C=CNCC1 → C1=CP=CCN1.Cl: +40 ± 1, 75 ± 1
C=CC[C@H](F)[C@@](C)(F)Cl → C=CCC(F)C(=C)F.Cl: +22 ± 1, 60 ± 1
O[C@H](Cl)[SiH2][C@H](O)CF → Cl.O/C=[SiH]\C(O)CF: +41 ± 1, 65 ± 1
CC=C=CC(Cl)CCC → CC#C/C=C\CCC.Cl: +14 ± 1, 50 ± 1
CP(CN)C(F)CCl → C=C(F)P(C)CN.Cl: +15 ± 1, 63 ± 1
F[C@@]1(CBr)C[C@@H](Cl)C1 → Cl.FC1(CBr)C=CC1: +25 ± 1, 63 ± 1
CC=C=CC(Cl)CCC → CC=C=C/C=C\CC.Cl: +16 ± 1, 51 ± 1